Loss of acetaldehyde, calculated reaction energy and barrier (gas phase, no zero-point energy; products apart; closed-shell steps only; machine-learned potential)

(reaction energy, barrier; kcal/mol)
- C=COC(C)OCCl → C=COCCl.CC=O: 13.8 ± 0.6, 51.6 ± 0.6
- CC1=CCC[Si@@]1(C)[C@H](C)O → CC1=[Si](C)CCC1.CC=O: 43.0 ± 0.7, 52.3 ± 0.7
- C=COCC(CC)OC#CC → C=C(CC)OC#CC.CC=O: 3.5 ± 0.4, 53.9 ± 0.5
- C[C@@H](O)/N=C1\C[C@@H]1C → CC1CC1=N.CC=O: 14.2 ± 0.6, 68.8 ± 2.1
- COC(C)SOC(C)(C)F → CC=O.CSOC(C)(C)F: 4.4 ± 0.7, 73.6 ± 0.7
- C=C/C(=C(/F)Cl)C(C)O → C=C/C=C(/F)Cl.CC=O: 12.4 ± 0.6, 83.4 ± 0.7